[1,3] hydrogen shift: 15 computed examples (gas phase, electronic energies; closed-shell steps only; machine-learned potential, ±0.5 kcal/mol)

barrier, reaction energy in kcal/mol
CCC(=O)CC(C)=O → CCC(=O)/C=C(\C)O: 60, 6
FC1NCSC1=S → FC1=C(S)SCN1: 72, 13
CC(C)=C(O)C(=O)C1CCO1 → CC(C)C(=O)C(=O)C1CCO1: 71, -3
CCN1[SiH2]NCC1=O → CCN1[SiH2]NC=C1O: 76, 31
COC(C)CC(=O)ON1CC1 → COC(C)/C=C(\O)ON1CC1: 76, 23
[BH3-][OH+]/C=C/C(C)(C)C → [BH3-]/[O+]=C/CC(C)(C)C: 59, -13
C=C([O-])S(C)(=O)=O → C=C([O-])S(=C)(=O)O: 58, 39
CCO/C(C=O)=C/O → CC[OH+]/C(=[C-]/O)C=O: 75, 74
NC(=O)C1(O)OO1 → N=C(O)C1(O)OO1: 52, 16
C[N+]1(C(=C=O)PO)[BH2-]C1 → C[N+]1(/C(C=O)=P\O)[BH2-]C1: 28, -10
CNCC/C(F)=C(\S)C=N → CNCCC(F)C(=S)C=N: 66, 4
C[C@@]12C[C@@H]1SN=C2N → C[C@@]12C[C@@H]1SNC2=N: 57, 11
O=C1C[SiH2]C(Cl)=N1 → OC1=C[SiH2]C(Cl)=N1: 68, 9
CC(=O)CC1(O)C=C(C)OC1 → CC1=CC(O)(/C=C(/C)O)CO1: 71, 10
CC1CCN1C(C)(C)N → [CH2-]C(C)(N)[NH+]1CCC1C: 68, 65